Calculated barriers (gas phase, no zero-point energy; relative to separate molecules; closed-shell steps only; from a machine-learned potential, ±3 kJ/mol)

# C=C1[C@H](C)C[C@@]1([SiH3])C#N
- C[C@@H]1C[C@]2(C#N)[SiH2][C@]12C: barrier 237 kJ/mol

* * *

# ClC1=CNNC=C1
- N=C/C=C(/Cl)C=N: barrier 87 kJ/mol  (ring opening)
- ClC1=C[N-][NH+]=CC1: barrier 177 kJ/mol  (hydrogen shift)
- ClC1C=C[N-][NH+]=C1: barrier 181 kJ/mol  (hydrogen shift)
- ClC1=CC=NNC1: barrier 193 kJ/mol  ([1,5] hydrogen shift)
- ClC1=CCNN=C1: barrier 198 kJ/mol  ([1,5] hydrogen shift)

* * *

# CN1CNOC1.CNN1CC=N1
- CNN1CC(N2CN(C)CO2)N1: barrier 194 kJ/mol  (addition)

* * *

# BC(C)=C(O)O.CSCC(=O)S
- BC(C)C(=O)O.CSCC(=O)S: barrier 68 kJ/mol
- CSCC1(O)[SH+][BH2-]C1(C)C(=O)O: barrier 75 kJ/mol
- CSCC(=[SH+])O[BH2-]C(C)C(=O)O: barrier 250 kJ/mol  (addition)

* * *

# CC(=O)N1CS1.CN(CN)NO
- CN(CNC(C)(O)N1CS1)NO: barrier 139 kJ/mol  (addition)
- CN(CN)NOC(C)(O)N1CS1: barrier 176 kJ/mol  (addition)

* * *

# COC1=[N+](C)C[BH-](Cl)[SiH]1C
- CO[C@]1(C)N(C)CB[Si@@H]1Cl: barrier 221 kJ/mol
- COC1=[Si](C)BCN1C.Cl: barrier 249 kJ/mol  (loss of hydrogen chloride)
- CO[SiH](C)C1=[N+](C)C[BH-]1Cl: barrier 289 kJ/mol